Easiest computed reactions found for CC(=O)OC(C)Cl, by partner (gas phase, no zero-point energy; reactants and products apart; ±0.7 kcal/mol)

| partner | products | barrier (kcal/mol) | reaction energy (kcal/mol) |
|---|---|---|---|
| ethanol | CCO[C@](C)(O)O[C@@H](C)Cl | 40.5 | -0.9 |
| phenol | CC(=O)Oc1ccccc1.CC(O)Cl | 41.4 | 2.7 |
| hydroxylamine | C[C@H](Cl)O[C@](C)(O)ON | 39.8 | -3.3 |
| vinyl alcohol | C=CO[C@](C)(O)O[C@H](C)Cl | 38.2 | 1.5 |
| 1,3-butadiene | C[C@H](Cl)O[C@@]1(C)CC=CCO1 | 36.2 | -7.9 |
| furan | C[C@H](Cl)O[C@@]1(C)O[C@H]2C=C[C@@H]1O2 | 38.2 | 18.8 |